Easiest reactions found, calculated (electronic energies, gas phase; products apart; machine-learned potential)

product, barrier, reaction energy (kcal/mol)

**CCC(C=O)C(C)=S**
CC/C(C=O)=C(\C)S	52 ± 1	-2 ± 1  ([1,3] hydrogen shift)
C=C=S.CC/C=C/O	54 ± 1	37 ± 1
C=C.CC(=S)/C=C/O	55 ± 1	28 ± 1  (loss of ethylene)
C=C(S)C(C=O)CC	60 ± 1	4 ± 1  ([1,3] hydrogen shift)
CCC12CO[S+]1[C-]2C	75 ± 1	59 ± 1
C=C1SOCC1CC	78 ± 2	14 ± 1